Easiest reactions found, calculated (electronic energies, gas phase; products apart; closed-shell steps only)

Reactant: CNC(C=N)C(C)C
Product: C=CC.CN/C=C/N
Barrier: 237 ± 2 kJ/mol
Reaction energy: 111 ± 2 kJ/mol

Reactant: CNC(C=N)C(C)C
Product: C=N.CC(C)/C=C/N
Barrier: 238 ± 2 kJ/mol
Reaction energy: 75 ± 2 kJ/mol

Reactant: CNC(C=N)C(C)C
Product: CC(C)[C@H]1[C@H](N)N1C
Barrier: 261 ± 9 kJ/mol
Reaction energy: 48 ± 2 kJ/mol

Reactant: CNC(C=N)C(C)C
Product: C#N.CNCC(C)C
Barrier: 424 ± 2 kJ/mol
Reaction energy: 41 ± 2 kJ/mol

Reactant: CNC(C=N)C(C)C
Product: C/N=C/C=N.CCC
Barrier: 440 ± 2 kJ/mol
Reaction energy: 61 ± 2 kJ/mol